Isomers by computed energy, kcal/mol (gas phase, electronic energies; best shapes found; machine-learned potential)

CC#C[C@H]1N[C@H]1c1ccc(C#N)cc1  0.0
CC#C[CH-]/[NH+]=C/c1ccc(C#N)cc1  6.9 ± 1.0
C/C=C1\[C@@H]2[C@H](c3ccc(C#N)cc3)N12  13.9 ± 1.0

C=C1[C@H]2CN1PC[C@](C)(F)S2  0.0
C#C[C@H]1CNPC[C@](C)(F)S1  7.9 ± 0.8
C#C/C=C/NPCC(C)(F)S  16.6 ± 0.8
C=C=CSC(C)(F)CPN=C  25.4 ± 0.8
C#CC(CN=P)SC(C)(C)F  29.4 ± 0.8
C#C[C@@H](CN)S[C@@](C)(F)C=P  33.1 ± 0.8

C=C/C=C\C(N)c1ccco1  0.0
C=CC[C@H]1N[C@@H]1c1ccco1  10.8 ± 0.8
C=CC[CH-]/[NH+]=C/c1ccco1  25.2 ± 0.8

FC1=C2C=CC2CC1  0.0
FC1=C=CC=CCC1  0.8 ± 0.6
FC1C=CC#CCC1  5.7 ± 0.6
FC1=C2C=CCCC12  15.2 ± 0.6
C=CC1C=C1C(=C)F  18.9 ± 0.6
C=C/C=C\C1=C(F)C1  22.8 ± 0.6

N/C(=C/Br)C(F)F  0.0
F[C@H]1[C@@H](F)N[C@@H]1Br  10.6 ± 0.5
FC(F)[C@H]1N[C@@H]1Br  12.8 ± 0.5
FC(F)[CH-]/[NH+]=C/Br  35.4 ± 0.6

CC(CCl)C1=NCCC1  0.0
C=C(C)/C(Cl)=N/CCC  13.7 ± 0.6
CCCN=C=C(C)CCl  28.4 ± 0.6